Calculated reactions, lowest barriers found (gas phase, no zero-point energy; products apart; closed-shell steps only)

Start: CC#CN1CC(=O)O1

| product | reaction energy (kJ/mol) | barrier (kJ/mol) | kind |
|---|---|---|---|
| C=NC#CC.O=C=O | -218 ± 2 | 87 ± 9 | retro-[2+2] cycloaddition |
| CC#CN(O)C=C=O | 92 ± 2 | 349 ± 2 |  |

---

Start: CC(C)CC(=O)/C=C(\O)[N+](=O)[O-]

| product | reaction energy (kJ/mol) | barrier (kJ/mol) | kind |
|---|---|---|---|
| CC(C)CC(=O)C=C=O.O=NO | 43 ± 4 | 92 ± 4 |  |
| CC(C)CC(=O)C1O[N+]([O-])=C1O | 136 ± 4 | 270 ± 4 | ring closure (ring of 4) |
| CC(C)CC(=O)C#CO.O=NO | 196 ± 4 | 307 ± 4 |  |

---

Start: CC=C=C(CCC)CNCN

| product | reaction energy (kJ/mol) | barrier (kJ/mol) | kind |
|---|---|---|---|
| CCCC1=CC(C)N(CN)C1 | -106 ± 3 | 433 ± 3 |  |

---

Start: CCOC(C)(C)C#N

| product | reaction energy (kJ/mol) | barrier (kJ/mol) | kind |
|---|---|---|---|
| CC(C)=C=N.CC=O | 130 ± 2 | 254 ± 2 | loss of acetaldehyde |
| C=C.CC(C)(O)C#N | 77 ± 2 | 287 ± 2 | loss of ethylene |
| C=C(C)C#N.CCO | 69 ± 2 | 295 ± 2 | loss of ethanol |
| CC1N[C]C(C)(C)O1 | 116 ± 2 | 333 ± 2 |  |
| CC1(C)OCCC1=N | -11 ± 2 | 389 ± 3 |  |
| CCOC1(C)CC1=N | 167 ± 2 | 478 ± 3 |  |

---

Start: O=C(/C=C(\O)F)CCF

| product | reaction energy (kJ/mol) | barrier (kJ/mol) | kind |
|---|---|---|---|
| O=C(F)/C=C(\O)CCF | -39 ± 3 | 3 ± 3 | [1,5] hydrogen shift |
| F.O=C=CC(=O)CCF | 74 ± 3 | 261 ± 3 | loss of hydrogen fluoride |
| O=C(F)CC(=O)CCF | -23 ± 3 | 279 ± 3 | [1,3] hydrogen shift |
| C=CC(=O)/C=C(\O)F.F | 47 ± 3 | 301 ± 3 | loss of hydrogen fluoride |
| O=C1C[C@@H](F)[C@@H]1[C@H](O)F | 65 ± 3 | 355 ± 9 |  |
| F.O=C(C#CO)CCF | 226 ± 3 | 404 ± 3 | loss of hydrogen fluoride |

---

Start: O=C(/C=C\O)COc1ccccc1

| product | reaction energy (kJ/mol) | barrier (kJ/mol) | kind |
|---|---|---|---|
| O=C/C=C(\O)COc1ccccc1 | 3 ± 2 | 31 ± 2 | [1,5] hydrogen shift |
| COc1ccccc1.O=C=CC=O | 109 ± 2 | 287 ± 2 |  |
| O/C=C\[C@@]12COC3=C[C@@H](C=C[C@@H]31)O2 | 278 ± 3 | 342 ± 2 |  |